Easiest calculated reactions found for SC1C=CCC1, by partner (gas phase, electronic energies; reactants and products apart; closed-shell steps only; ±3 kJ/mol)

| partner | products | barrier (kJ/mol) | reaction energy (kJ/mol) |
|---|---|---|---|
| methylborane | CB[C@@H]1CCC[C@H]1S | -30 | -128 |
| performic acid | O=CO.O=[SH]C1C=CCC1 | 53 | -173 |
| 1-methoxybutadiene | CO[C@@H]1C=CC[C@@H]2CC[C@@H](S)[C@@H]21 | 93 | -150 |
| furan | S[C@@H]1CC[C@@H]2[C@H]1[C@@H]1C=C[C@H]2O1 | 115 | -45 |
| vinyl alcohol | O=CC[C@@H]1CC[C@H](S)C1 | 123 | -125 |
| trimethylamine | CN(C)C.SC1=CCCC1 | 198 | -7 |
| hydrazine | NN[C@@H]1CC[C@@H](S)C1 | 208 | -78 |
| silane | [SiH3][C@@H]1CC[C@H](S)C1 | 220 | -112 |